Easiest reactions found, calculated (gas phase, electronic energies; reactants and products apart; closed-shell steps only; ±0.7 kcal/mol)

From C=C1NCS1.O=CC1NCS1
* O[C@@H](CC1=NCS1)[C@H]1NCS1, energy change -27.8 kcal/mol, barrier 7.5 kcal/mol

From C=C(C)C(CCC)C(C)=N
* C=C(C)/C=C(\C)N.C=CC, energy change +25.4 kcal/mol, barrier 63.0 kcal/mol
* C=C(C)CCCC.CC#N, energy change +5.6 kcal/mol, barrier 95.0 kcal/mol
* C.C=C(C)C(C#N)CCC, energy change +3.5 kcal/mol, barrier 100.0 kcal/mol